Calculated reactions (electronic energies, gas phase; closed-shell steps only; from a machine-learned potential)

From C=C1C(=O)C1Br
1. C=C=CC(=O)Br; activation energy 109 ± 2 kJ/mol
2. O=C1C=C1CBr; activation energy 196 ± 9 kJ/mol
3. C=C=C1OC1Br; activation energy 206 ± 9 kJ/mol

* * *

From CCN1C(=O)[C@H](C)[C@H](C)[C@H]1N
1. CCNC(=O)[C@H](C)[C@H](C)C=N; activation energy 265 ± 3 kJ/mol
2. CC/N=C(\O)[C@H](C)[C@H](C)C=N; activation energy 296 ± 3 kJ/mol
3. CCC(C)C(=O)N(C=N)CC; activation energy 429 ± 3 kJ/mol

* * *

From C/C=C(\CF)C(=O)Br
1. CC(Br)C(=C=O)CF; activation energy 154 ± 2 kJ/mol
2. C=CC(=C)C(=O)Br.F; activation energy 251 ± 3 kJ/mol
3. C=C(C(=O)Br)C(C)F; activation energy 258 ± 2 kJ/mol
4. C=C/C(CF)=C(\O)Br; activation energy 292 ± 2 kJ/mol

* * *

From CC(C)[C@](C)(N)[C@](C)(N)CN
1. CC(=N)C(C)C.C[C-]([NH3+])CN; activation energy 260 ± 3 kJ/mol
2. C=N.CC(C)[C@](C)(N)[C@H](C)N; activation energy 423 ± 3 kJ/mol

* * *

From CN[C@]1(N)OC[C@H](Cl)N=C1Cl
1. C/N=C(N)/C(Cl)=N\C(Cl)CO; activation energy 156 ± 3 kJ/mol

* * *

From CC[C@H]1C=CN(C)C[C@@H]1OC
1. C=C.COC1C=CCN(C)C1; activation energy 289 ± 3 kJ/mol
2. C=C[C@H](CC)[C@H](/C=N/C)OC; activation energy 397 ± 9 kJ/mol

* * *

From CC1(CBr)CC2=C1C2
1. CC1(Br)CC2=C(C2)C1; activation energy 125 ± 3 kJ/mol

* * *

From C=C[C@H]1C[C@@H](F)[C@@H](F)[C@@H]1CO
1. C=C[C@H]1C=C[C@@H](F)[C@@H]1CO.F; activation energy 262 ± 3 kJ/mol
2. F[C@H]1[C@@H]2COCC[C@H]2C[C@H]1F; activation energy 312 ± 3 kJ/mol
3. C=C[C@@H]1C[C@H](F)[C@H](F)C1.C=O; activation energy 401 ± 3 kJ/mol
4. C#C.OC[C@@H]1CC[C@@H](F)[C@H]1F; activation energy 505 ± 3 kJ/mol

* * *

From C=NC#CCNC
1. C[NH+]1C[C-]=C=NC1; activation energy 218 ± 2 kJ/mol
2. CN=C=C=CNC; activation energy 297 ± 2 kJ/mol
3. C#CN=C.C=NC; activation energy 303 ± 2 kJ/mol
4. CN=C=C1CN1C; activation energy 315 ± 2 kJ/mol
5. C=N/C=C1\CN1C; activation energy 346 ± 2 kJ/mol

* * *

From N#CCC1=CCCS1(=O)=O
1. N#CCC1=S(=O)(O)CC=C1; activation energy 274 ± 3 kJ/mol
2. N#CCC1=CCC=S1(=O)O; activation energy 286 ± 3 kJ/mol
3. C/C=C\C1(CC#N)OS1=O; activation energy 370 ± 3 kJ/mol
4. N=C1CC2=CCC=S2(=O)O1; activation energy 455 ± 3 kJ/mol

* * *

From O=S1(=O)CCC=C1c1cccs1
1. O=S1(O)=CCC=C1c1cccs1; activation energy 277 ± 4 kJ/mol
2. C/C=C\C1(c2cccs2)OS1=O; activation energy 371 ± 4 kJ/mol

* * *

From O=S1(=O)CCC=C1Cl
1. O=S1(O)=C(Cl)C=CC1; activation energy 267 ± 2 kJ/mol
2. O=S1(O)=CCC=C1Cl; activation energy 272 ± 2 kJ/mol
3. O=S1OC1(Cl)C1CC1; activation energy 343 ± 9 kJ/mol